Calculated reaction energies (gas phase, no zero-point energy; relative to separate molecules; products apart, ions in contact; closed-shell steps only)

product, reaction energy (kcal/mol)

CCSC#CC(N)Br
CC[S+]=C=C=CN.[Br-]	8.0 ± 0.6  (dissociation)
C=C.NC(Br)C=C=S	12.5 ± 0.6  (loss of ethylene)
CCC1=C(C(N)Br)S1	8.4 ± 0.6
C#CSCC.N=CBr	22.7 ± 0.6

---

COC(C)([O-])OC
[CH2-]C(O)(OC)OC	40.6 ± 0.3  ([1,3] hydrogen shift)
CC(=O)[O-].COC	-20.7 ± 0.3
COC(C)=O.[CH2-]O	47.7 ± 0.3
CC1([O-])CO1.CO	10.4 ± 0.3  (loss of methanol)

---

C=C(N)C#CC(=C)N(C)O
C=C(N)C#C/C(C)=[N+](\C)[O-]	-10.0 ± 0.7  ([1,4] hydrogen shift)
C=NC(=C)C#CC(=C)N.O	-23.0 ± 0.7  (loss of water)
C=C(C#CC(C)=N)N(C)O	-3.4 ± 0.7  ([1,3] hydrogen shift)
CN(O)C1=C=C=C(N)CC1	30.0 ± 0.7  (ring closure (ring of 6))
CC(N)=C=C1C=C1N(C)O	36.5 ± 0.7
C.C=C(N)C#CC(=C)N=O	18.0 ± 0.7  (loss of methane)

---

C#CC(C)(CS)NC
C=C=C(C)NC.C=S	24.9 ± 0.6
C[NH+]1[C-]2CSCC21C	19.6 ± 0.6
C[NH+]1C=[C-]C1(C)CS	48.2 ± 0.6  (ring closure (ring of 4))
CNC1(C)C=CSC1	-31.1 ± 0.6
C=C1SCC1(C)NC	-18.6 ± 0.6
C#C/C(C)=N/C.[CH2-][SH2+]	84.2 ± 0.6
C=C1N(C)C1(C)CS	3.4 ± 0.6

---

C=C(C)C=O.C=NC(C)=O
CC1=NCCC(C)(C=O)O1	-29.4 ± 0.7  ([4+2] cycloaddition)
C=C(C=O)CCNC(C)=O	-33.2 ± 0.7  (addition)
C=C(C)C(=O)O/C(C)=N\C	-23.8 ± 0.7  (addition)
C=NC(=C)OCC(C)C=O	4.3 ± 0.7  (addition)
C=NC(C)OCC(C)=C=O	6.6 ± 0.7  (addition)

---

C=C(S)C(=O)C(C)=N
CC(=N)C1(O)CC1=S	26.4 ± 0.6
CC(=N)/C(O)=C1\CS1	12.5 ± 0.6
CC1=C(O)C(=S)CN1	-16.6 ± 0.6
CC(=N)C(=O)C(C)=S	-0.6 ± 0.6  ([1,3] hydrogen shift)
C=C(N)C(=O)C(=C)S	1.9 ± 0.6  ([1,3] hydrogen shift)
CC1=NCC(S)C1=O	-15.3 ± 0.6

---

C=C(CO)/C(C)=N/SCC
CCS/N=C(\C)C1(C)CO1	12.6 ± 0.7
C=C(CO)C(=C)N=S.CC	47.4 ± 2.1  (loss of ethane)
C=C/C(C)=N/SCC.C=O	21.6 ± 0.7  (loss of formaldehyde)

---

C[C@@H](S)C(C)(C)C[C@H](C)[SiH3]
CC(C)CC(C)[SiH3].CC=S	19.3 ± 0.7
C=C[SiH3].CC(S)C(C)(C)C	19.4 ± 0.7
C.CC([SiH3])CC(C)(C)C=S	17.0 ± 0.7  (loss of methane)
CC(S)C(C)(C)C.CC=[SiH2]	37.3 ± 0.7
CC1SCC1(C)C.CC[SiH3]	13.5 ± 0.7

---

C=N/C(N)=C/N.N/C=N\CN
C=N[C@](N)(C=N)[C@H](N)NCN	-8.2 ± 0.8  (addition)
C=N[C@H](N)[C@@H](N)[C@H](N)/N=C/N	-20.8 ± 0.8  (addition)

---

C/C=N\COC(CC)CC
C=NCC.CCC(=O)CC	1.0 ± 0.7

---

BrSC1CN1.CC1=C(N)C1O
C[C@@]1(N2C[C@H]2SBr)[C@@H](O)[C@H]1N	-31.6 ± 0.8  (addition)

---

NC1CCCP1O
N=CCCCPO	19.6 ± 0.5
NC1CCC=P1.O	32.7 ± 0.5  (loss of water)
CCCC(N)P=O	16.7 ± 0.5
N.OP1C=CCC1	12.8 ± 0.5  (loss of ammonia)
NP1CCCC1O	8.5 ± 0.5
NCCCCP=O	17.1 ± 0.5
CCC/C(N)=P/O	10.5 ± 0.5